Calculated reactions, lowest barriers found (electronic energies, gas phase; products apart; closed-shell steps only; from a machine-learned potential)

product, reaction energy, barrier (eV)

**NCC1=CCCOC1=C=O**
O=C1NCC2=C1OCCC2	-1.92 ± 0.03	2.43 ± 0.03
NCC1=C(C=O)OCC=C1	-0.40 ± 0.03	2.54 ± 0.03  ([1,5] hydrogen shift)
C=CC(=C=C=O)CN.C=O	1.63 ± 0.03	2.66 ± 0.03  (retro-[4+2] cycloaddition)

**C[C@@H]1C[C@H](C)S1**
C=CCC(C)S	0.22 ± 0.02	2.45 ± 0.09
C=CC.CC=S	1.19 ± 0.02	2.51 ± 0.09  (retro-[2+2] cycloaddition)
C/C=C/C(C)S	0.13 ± 0.02	3.97 ± 0.02

**C=NC(=O)C(O)=C(CC)CC**
C=NC1(O)C(=O)C1(CC)CC	1.55 ± 0.03	2.06 ± 0.03

**C=C/C=C(/OC)C(=C)C**
COC1=C(C)CCC=C1	-0.72 ± 0.02	1.37 ± 0.02  (ring closure (ring of 6))

**CC/C(=N/CN)NCCO**
CCC1(NCN)NCCO1	-0.24 ± 0.03	1.96 ± 0.03
CC.NCN=C=NCCO	0.82 ± 0.03	4.18 ± 0.03  (loss of ethane)

**NC1C=C1C(=O)/N=C\F**
[NH2+]=CC=C=C([O-])/N=C\F	0.23 ± 0.03	0.64 ± 0.03  (ring opening)
[NH2+]=C1C=C1/C([O-])=N\CF	0.65 ± 0.03	1.86 ± 0.03  ([1,5] hydrogen shift)

**C/C=C(\CCCl)SC**
C=C/C(=C\C)SC.Cl	0.71 ± 0.02	2.64 ± 0.02  (loss of hydrogen chloride)

**CC/C(F)=C(/C)C(C)(C)CC**
C=C.CCC(F)C(C)=C(C)C	0.96 ± 0.03	2.57 ± 0.03  (loss of ethylene)
C.CC[C@@]1(C)C(C)=C(F)[C@H]1C	0.84 ± 0.03	4.40 ± 0.09  (loss of methane)
C=C.CC/C(F)=C(/C)C(C)C	0.95 ± 0.03	4.52 ± 0.04  (loss of ethylene)